Calculated reactions, lowest barriers found (electronic energies, gas phase; reactants and products apart; closed-shell steps only; machine-learned potential)

C=CC(P)C#N.CC(=S)OCN
1. C=CC(P)=C=NC(C)(S)OCN; energy change 16.0 ± 0.8 kcal/mol; Ea = 44.7 ± 0.8 kcal/mol
2. CC(=S)OCNCCC(P)C#N; energy change -13.0 ± 0.8 kcal/mol; Ea = 54.2 ± 0.8 kcal/mol
3. C=CC(P)C(=N)NCOC(C)=S; energy change -4.1 ± 0.8 kcal/mol; Ea = 66.2 ± 0.8 kcal/mol
4. C=CC(P)[C]NNCOC(C)=S; energy change 58.0 ± 0.8 kcal/mol; Ea = 85.4 ± 0.8 kcal/mol

* * *

CON1CC(=O)C1
1. C=C=O.C=NOC; energy change 8.2 ± 0.5 kcal/mol; Ea = 38.3 ± 2.1 kcal/mol
2. CO.O=C1C=NC1; energy change -14.7 ± 0.5 kcal/mol; Ea = 52.8 ± 0.5 kcal/mol
3. CON1C=C(O)C1; energy change 15.2 ± 0.5 kcal/mol; Ea = 78.4 ± 0.5 kcal/mol

* * *

CC(=O)C(O)C1CC1
1. CC(=O)CC/C=C\O; energy change -10.6 ± 0.3 kcal/mol; Ea = 65.5 ± 0.3 kcal/mol
2. CC/C=C(/O)C(C)=O; energy change -10.1 ± 0.3 kcal/mol; Ea = 72.3 ± 2.0 kcal/mol
3. C.O=CC1CC1.[C-]#[O+]; energy change 16.8 ± 0.4 kcal/mol; Ea = 72.8 ± 0.4 kcal/mol
4. C=C(O)C(O)C1CC1; energy change 13.9 ± 0.3 kcal/mol; Ea = 73.7 ± 0.3 kcal/mol
5. C=C(C)C(O)C(C)=O; energy change -7.9 ± 0.3 kcal/mol; Ea = 74.1 ± 2.0 kcal/mol
6. C/C(O)=C(\O)C1CC1; energy change 12.2 ± 0.3 kcal/mol; Ea = 74.7 ± 0.3 kcal/mol
7. C/C(O)=C/O.C1=CC1; energy change 63.8 ± 0.3 kcal/mol; Ea = 78.6 ± 0.3 kcal/mol
8. C/C(O)=C\O.C1=CC1; energy change 68.5 ± 0.3 kcal/mol; Ea = 81.1 ± 0.3 kcal/mol
9. CC[C@@H]1O[C@H]1C(C)=O; energy change 4.9 ± 0.3 kcal/mol; Ea = 81.4 ± 0.3 kcal/mol
10. O=CCC(O)C1CC1; energy change 8.3 ± 0.3 kcal/mol; Ea = 91.8 ± 0.3 kcal/mol
11. C[C]O.OC=C1CC1; energy change 91.2 ± 0.3 kcal/mol; Ea = 95.7 ± 0.3 kcal/mol
12. CC=O.O=CC1CC1; energy change 19.3 ± 0.3 kcal/mol; Ea = 98.6 ± 0.3 kcal/mol

* * *

C=C(C)C(O)C(=O)Cc1ccc(Cl)cc1
1. C[C@@]12C[C@H]3C=C(Cl)[C@@H]1C=C3CC(=O)[C@H]2O; energy change 32.7 ± 1.1 kcal/mol; Ea = 60.5 ± 1.1 kcal/mol
2. C=C1CO[C@@H](Cc2ccc(Cl)cc2)[C@H]1O; energy change 8.3 ± 1.1 kcal/mol; Ea = 79.2 ± 2.3 kcal/mol
3. C=C(C)[C@@H]1O[C@@H]2C=C(Cl)C=C[C@H]2CC1=O; energy change 27.2 ± 1.1 kcal/mol; Ea = 83.4 ± 1.1 kcal/mol

* * *

C[C@@]12CO[C@@](C)(CN1)C2
1. CC1=CNC(C)(CO)C1; energy change 0.5 ± 0.6 kcal/mol; Ea = 68.7 ± 0.6 kcal/mol
2. C=C1CNC(C)(CO)C1; energy change 9.6 ± 0.6 kcal/mol; Ea = 70.8 ± 0.7 kcal/mol
3. C=C1COC(C)(CN)C1; energy change 9.3 ± 0.6 kcal/mol; Ea = 71.5 ± 0.6 kcal/mol
4. C[C@@]12C[NH2+][C@@](C)([CH-]O1)C2; energy change 70.2 ± 0.7 kcal/mol; Ea = 72.3 ± 0.6 kcal/mol
5. C=C1COC(C)(C)CN1; energy change 8.4 ± 0.6 kcal/mol; Ea = 92.4 ± 0.6 kcal/mol
6. C=C1CC(C)(OC)CN1; energy change 13.6 ± 0.6 kcal/mol; Ea = 92.5 ± 0.7 kcal/mol
7. COC1(C)CN=C(C)C1; energy change 4.8 ± 0.6 kcal/mol; Ea = 99.8 ± 0.6 kcal/mol
8. CC1=NCC(C)(C)OC1; energy change 1.4 ± 0.6 kcal/mol; Ea = 101.1 ± 0.7 kcal/mol

* * *

CC[C@@H]1C(F)=C(C)C[C@H]1C
1. C=C.C[C@H]1C=C(F)[C@@H](C)C1; energy change 29.3 ± 0.7 kcal/mol; Ea = 62.9 ± 0.7 kcal/mol
2. C[C@@H]1C[C@H](C)[C@@]2(F)CC[C@@H]12; energy change 4.0 ± 0.7 kcal/mol; Ea = 103.7 ± 0.7 kcal/mol